Computed activation energies (electronic energies, gas phase; relative to separate molecules)

CC[C@H]1C[C@H](C)N=NS1
  CC[C@H]1C[C@H](C)S1.N#N   Ea = 28.3 ± 2.1 kcal/mol  (loss of nitrogen)
  CC[C@H]([S-])C[C@H](C)[N+]#N   Ea = 34.1 ± 2.1 kcal/mol  (ring opening)
  CCC(S)CC(C)=[N+]=[N-]   Ea = 39.0 ± 0.7 kcal/mol
  C/C=N/N=S.C=CCC   Ea = 61.6 ± 0.6 kcal/mol  (retro-[4+2] cycloaddition)
  C=CCC(CC)SN=N   Ea = 64.8 ± 0.7 kcal/mol


CC(N)=C=CS.CC(N)C#CO
  CC(N)=C=C(O)C(C)(N)/C=C\S   Ea = 27.8 ± 0.9 kcal/mol  (addition)